Lowest calculated barriers found (gas phase, no zero-point energy; reactants and products apart; closed-shell steps only)

# C[C@@H]1C[C@H](C)PCS1
- C=P[C@@H](C)C[C@@H](C)S: barrier 248 ± 2 kJ/mol, ΔE +92 ± 2 kJ/mol
- C/C=P/CSC(C)C: barrier 428 ± 2 kJ/mol, ΔE +87 ± 2 kJ/mol

# CC1CO/C1=C/N=C=O
- C[C@@H]1CO[C@]12C=NC2=O: barrier 187 ± 3 kJ/mol, ΔE +93 ± 3 kJ/mol  (ring closure (ring of 4))
- O=C/N=C\[C@@]12C[C@@H]1CO2: barrier 297 ± 3 kJ/mol, ΔE +138 ± 3 kJ/mol
- CC1=C(C2NC2=O)OC1: barrier 347 ± 3 kJ/mol, ΔE +167 ± 3 kJ/mol

# CN(O)/C=C/CCCl
- C/[N+]([O-])=C/CCCCl: barrier 136 ± 2 kJ/mol, ΔE -28 ± 2 kJ/mol  ([1,4] hydrogen shift)
- C/N=C\C(O)CCCl: barrier 214 ± 2 kJ/mol, ΔE -135 ± 2 kJ/mol  ([1,3] shift of a group)
- CN1[C@@H](O)[C@@H]1CCCl: barrier 245 ± 9 kJ/mol, ΔE -87 ± 2 kJ/mol
- C=N/C=C/CCCl.O: barrier 250 ± 2 kJ/mol, ΔE -95 ± 2 kJ/mol  (loss of water)
- C=C/C=C/N(C)O.Cl: barrier 254 ± 2 kJ/mol, ΔE +61 ± 2 kJ/mol  (loss of hydrogen chloride)
- CN1OC1CCCCl: barrier 296 ± 2 kJ/mol, ΔE +15 ± 2 kJ/mol
- CN=C=CCCCl.O: barrier 299 ± 3 kJ/mol, ΔE -67 ± 2 kJ/mol  (loss of water)

# CC(C)=C1CCOC1Cl
- C=C(C)C1=COCC1.Cl: barrier 143 ± 3 kJ/mol, ΔE +71 ± 3 kJ/mol  (loss of hydrogen chloride)
- CC1(C)OCC/C1=C\Cl: barrier 335 ± 9 kJ/mol, ΔE +10 ± 3 kJ/mol  ([1,3] shift of a group)
- C=CC(=C(C)C)C(O)Cl: barrier 351 ± 3 kJ/mol, ΔE +48 ± 3 kJ/mol

# F[C@@]12ON1[C@@H]2[SiH3]
- O=C(F)/N=C/[SiH3]: barrier 29 ± 9 kJ/mol, ΔE -349 ± 2 kJ/mol
- O=N/C(F)=C\[SiH3]: barrier 92 ± 9 kJ/mol, ΔE -109 ± 2 kJ/mol
- FC1(O[SiH3])C=N1: barrier 106 ± 9 kJ/mol, ΔE -297 ± 2 kJ/mol

# CC(O)NC=S.CC(S)C=C=O
- C[C@H](C=C=O)S[C@@H](S)N[C@@H](C)O: barrier 141 ± 4 kJ/mol, ΔE -13 ± 4 kJ/mol  (addition)
- C[C@H](NC=S)OC(=O)C[C@@H](C)S: barrier 180 ± 4 kJ/mol, ΔE -153 ± 4 kJ/mol  (addition)
- C[C@@H](S)CC(=O)N(C=S)[C@@H](C)O: barrier 196 ± 4 kJ/mol, ΔE -129 ± 4 kJ/mol  (addition)
- C[C@@H](S)C#CO[C@H](S)N[C@@H](C)O: barrier 201 ± 4 kJ/mol, ΔE +142 ± 4 kJ/mol  (addition)

# C[C@@H]1/C(=C/O)[C@H]1Cl
- CC1C=C1C=O.Cl: barrier 155 ± 2 kJ/mol, ΔE +101 ± 2 kJ/mol  (loss of hydrogen chloride)
- C/C=C(\C=O)CCl: barrier 159 ± 9 kJ/mol, ΔE -114 ± 2 kJ/mol
- CC(Cl)C=C=CO: barrier 250 ± 2 kJ/mol, ΔE -17 ± 2 kJ/mol

# C/N=C1/[C@H]2C[C@@H]12
- C=CC=C=NC: barrier 180 ± 2 kJ/mol, ΔE -104 ± 2 kJ/mol
- C=NC1=CCC1: barrier 209 ± 2 kJ/mol, ΔE -95 ± 2 kJ/mol
- CNC1=C2CC21: barrier 349 ± 2 kJ/mol, ΔE +96 ± 2 kJ/mol  ([1,3] hydrogen shift)

# C/C(C1=CCN=C1O)=C(/N)F
- C/C(C(=N)F)=C1/CCN=C1O: barrier 123 ± 3 kJ/mol, ΔE -16 ± 3 kJ/mol  ([1,5] hydrogen shift)
- CC(=C=N)C1=CCN=C1O.F: barrier 246 ± 3 kJ/mol, ΔE +84 ± 3 kJ/mol  (loss of hydrogen fluoride)
- C[C@@]1(C(=[NH2+])F)C2=C(O)[N-]C[C@@H]21: barrier 266 ± 3 kJ/mol, ΔE +256 ± 3 kJ/mol  (ring closure (ring of 3))

# CCC/C(=N\O)OC
- CCC/C(=[NH+]\[O-])OC: barrier 240 ± 2 kJ/mol, ΔE +76 ± 2 kJ/mol  ([1,2] hydrogen shift)
- C=C.C=C(NO)OC: barrier 299 ± 2 kJ/mol, ΔE +180 ± 2 kJ/mol  (loss of ethylene)
- C=C(N=O)OC.CC: barrier 348 ± 3 kJ/mol, ΔE +178 ± 9 kJ/mol  (loss of ethane)
- C.C=C/C(=N\O)OC: barrier 418 ± 9 kJ/mol, ΔE +87 ± 2 kJ/mol  (loss of methane)
- CCCO.COC#N: barrier 433 ± 2 kJ/mol, ΔE -4 ± 2 kJ/mol

# C=C(/C(=C/N=N)CC)C(F)S
- C=C(C(/C=N\N)=C\C)C(F)S: barrier 129 ± 3 kJ/mol, ΔE -6 ± 3 kJ/mol  ([1,5] hydrogen shift)
- C=C(C=S)/C(=C/N=N)CC.F: barrier 195 ± 3 kJ/mol, ΔE +47 ± 3 kJ/mol  (loss of hydrogen fluoride)
- C=C=C(CC)CN=N.FC=S: barrier 221 ± 3 kJ/mol, ΔE +155 ± 3 kJ/mol
- CC[C@@]1(/C=N/N)C=C1[C@@H](F)S: barrier 358 ± 3 kJ/mol, ΔE +121 ± 3 kJ/mol

# C=C(CC)OCC(C)NC
- C=C=CC.CNC(C)CO: barrier 369 ± 3 kJ/mol, ΔE +132 ± 3 kJ/mol
- C.C=C(CC)OC/C=N/C: barrier 373 ± 9 kJ/mol, ΔE +63 ± 3 kJ/mol  (loss of methane)
- C=CCC.CNC(C)C=O: barrier 438 ± 3 kJ/mol, ΔE +51 ± 3 kJ/mol
- C/C=N/C.C=C(CC)OC: barrier 441 ± 3 kJ/mol, ΔE +72 ± 3 kJ/mol
- CC[C@@H]1CN(C)[C@H](C)CO1: barrier 442 ± 3 kJ/mol, ΔE -48 ± 3 kJ/mol